Isomers by computed energy, kcal/mol (gas phase, no zero-point energy; best shapes found)

isomer,energy
CN(C)[C@]1(O)N(C)[C@@]1(Cl)CO,0.0
C/N=C(\N(C)O)C(C)(Cl)CO,12.1 ± 0.8
CN(C)/C(C(Cl)CO)=[N+](\C)[O-],22.0 ± 0.8
CN(C)/C(=C(\Cl)CO)N(C)O,29.4 ± 0.8
CN(C)[C@H](N(C)O)[C@@]1(Cl)CO1,41.6 ± 0.8

isomer,energy
CN1N=C(Cl)OC[SiH2]1,0.0
C/N=N/C(=O)[SiH2]CCl,10.8 ± 0.6
C/N=N/C1(Cl)OC[SiH2]1,32.8 ± 0.6
CN=[N+]=C(Cl)[SiH2]C[O-],76.2 ± 2.1

isomer,energy
CC(C)(F)/C(F)=C/F,0.0
CC(F)C/C(F)=C/F,1.1 ± 0.6
C/C(CF)=C(/F)CF,3.0 ± 0.6
C[C@]1(F)C[C@]1(F)CF,11.2 ± 0.6

isomer,energy
C=C1[C@H](N)[C@@H](S)C[C@@H]1ON,0.0
C/C(=C/N)C(CC=S)ON,9.5 ± 0.7
C=CSC(N)/C(C)=C\ON,16.1 ± 0.7

isomer,energy
CN1C=NSC1(C)C,0.0
CC(=S)CN(C)C=N,7.8 ± 0.6
C=C1CC(NC)NS1,13.7 ± 0.6
C=C(C)S/N=C/NC,15.0 ± 0.6
C=C(C)SN/C=N/C,17.7 ± 0.6

isomer,energy
C=C/C=C\C(C)=C=O,0.0
C=C[C@]12C[C@@]1(C)C2=O,18.6 ± 0.3
CC1CC2=C(C2)C1=O,35.1 ± 0.3
CC(=C=O)CC1=CC1,36.0 ± 0.3
CC1(C=O)CC12C=C2,46.2 ± 0.3
C=C1CC1OC#CC,62.5 ± 0.3

isomer,energy
CCC(=O)C(F)=S,0.0
C[C@H]1S[C@H](F)C1=O,1.8 ± 0.5
C/C=C(/O)C(F)=S,3.9 ± 0.5
C/C=C(\[O-])C(F)=[SH+],46.4 ± 2.1

isomer,energy
C=C1CCN(O)CSC1=O,0.0
C=C=C(O)SC/[N+]([O-])=C/C,39.8 ± 0.7
C=C=C(O)SCN(O)C=C,46.4 ± 0.7

isomer,energy
O=C=C(CO)C(=O)C=O,0.0
O=C=C=C(C=O)OCO,27.7 ± 0.4
O=CC(=O)C#COCO,44.8 ± 0.4

isomer,energy
CC1(C)C(=O)CCC1F,0.0
CC1(C)CC(F)CC1=O,0.2 ± 0.6
CC(C)=C(F)CCC=O,21.9 ± 0.6
CC(C)C(F)CC=C=O,23.6 ± 0.6
C=C(C)C(F)CCC=O,24.5 ± 0.6